Computed activation energies (gas phase, electronic energies; relative to separate molecules)

CC(NS)[C:1]#[N:2].CP[CH2:4]C=[CH2:3]>>CP/[CH:4]=C\[CH2:3][C:1](C(C)NS)=[NH:2]
broken C4–H5; formed C1–C3, N2–H5
Ea = 154 ± 3 kJ/mol

CPC[CH:4]=[CH2:3].C[CH:1](C#[N:2])NS>>CPC[CH:4]([N:2]=C=[C:1](C)NS)[CH3:3]
broken C1–H5; formed N2–C4, H5–C3
Ea = 183 ± 3 kJ/mol

CC(C#N)[NH:1]S.CPC[CH:3]=[CH2:2]>>CPC[C@H:3]([N:1](S)[C@H](C)C#N)[CH3:2]
broken N1–H4; formed N1–C3, H4–C2
Ea = 231 ± 3 kJ/mol

C=CC[PH:3]C.CC(NS)[C:1]#[N:2]>>C=CC[P:3](C)/[N:2]=[CH:1]/C(C)NS
broken P3–H4; formed C1–H4, N2–P3
Ea = 302 ± 3 kJ/mol

C=CC[PH:3]C.CC(NS)[C:1]#[N:2]>>C=CC[P:3](C)[C:1](C(C)NS)=[NH:2]
broken P3–H4; formed C1–P3, N2–H4
Ea = 314 ± 9 kJ/mol

CC(C#N)[NH:1]S.CPC[CH:3]=[CH2:2]>>CPC[CH2:3][CH2:2][N:1](S)C(C)C#N
broken N1–H4; formed N1–C2, H4–C3
Ea = 320 ± 3 kJ/mol